Isomers, calculated energies in kJ/mol (electronic energies, gas phase; best shapes found; machine-learned potential, ±3 kJ/mol)

| isomer | energy |
|---|---|
| C[C@H](N)[C@H]1CNCOP1C | 0 |
| C=NC[C@H]([C@H](C)N)P(C)O | 32 |
| C=NCOP(C)CC(C)N | 67 |
| C=P[C@H](CNCO)[C@H](C)N | 147 |

| isomer | energy |
|---|---|
| C/C(=N\O)C(=S)Br | 0 |
| C/C([NH+]=O)=C(/[S-])Br | 7 |
| C[C]N(O)C(=S)Br | 194 |